Computed reactions, easiest found (gas phase, electronic energies; reactants and products apart; closed-shell steps only)

{"reactant": "C=CCC(F)CNC", "reactions_kcal_mol": [{"product": "C[C@@H]1C[C@@H](F)CN1C", "barrier": 53, "reaction_energy": -16, "error": 1}, {"product": "C[C@@H]1C[C@H](F)CN1C", "barrier": 54, "reaction_energy": -16, "error": 1}, {"product": "CN1CCCC(F)C1", "barrier": 57, "reaction_energy": -18, "error": 1}, {"product": "C=CC/C=C\\NC.F", "barrier": 62, "reaction_energy": 11, "error": 1, "type": "loss of hydrogen fluoride"}, {"product": "CN[C@@H]1[C@@H](C)C[C@@H]1F", "barrier": 94, "reaction_energy": 1, "error": 1}, {"product": "C=CCCF.C=NC", "barrier": 111, "reaction_energy": 23, "error": 1}]}


{"reactant": "CNNC1CCCC1", "reactions_kcal_mol": [{"product": "CN.N=C1CCCC1", "barrier": 86, "reaction_energy": -11, "error": 1, "type": "loss of methylamine"}, {"product": "CCCC/C=N/NC", "barrier": 93, "reaction_energy": 3, "error": 1}, {"product": "NCNC1CCCC1", "barrier": 101, "reaction_energy": -22, "error": 2}, {"product": "CCCC/C=N\\NC", "barrier": 110, "reaction_energy": 4, "error": 1}]}


{"reactant": "C/N=C\\CC(C)C=S", "reactions_kcal_mol": [{"product": "C=N[C@@H]1C[C@@H](C)CS1", "barrier": 28, "reaction_energy": -19, "error": 1}, {"product": "C=N[C@@H]1C[C@H](C)CS1", "barrier": 29, "reaction_energy": -19, "error": 1}, {"product": "C=CC=S.C=CNC", "barrier": 57, "reaction_energy": 21, "error": 1}, {"product": "CC1C=CN(C)SC1", "barrier": 60, "reaction_energy": -7, "error": 1}]}


{"reactant": "C=CC(S)=C=O.CNC(=O)S", "reactions_kcal_mol": [{"product": "C/C=C(/S)C(=O)SC(=O)NC", "barrier": 28, "reaction_energy": -31, "error": 1, "type": "addition"}, {"product": "CNC1(S)CC=C(S)C(=O)O1", "barrier": 35, "reaction_energy": -23, "error": 1, "type": "[4+2] cycloaddition"}, {"product": "C/N=C(/S)OC(C)C(S)=C=O", "barrier": 43, "reaction_energy": 5, "error": 1, "type": "addition"}, {"product": "C/C=C(/S)C(=O)CNC(=O)S", "barrier": 50, "reaction_energy": -26, "error": 1, "type": "addition"}]}


{"reactant": "N[C@]1(O)[C@@H]2CO[C@@H]21", "reactions_kcal_mol": [{"product": "C=CC(N)(O)C=O", "barrier": 31, "reaction_energy": -36, "error": 2}, {"product": "NC(=O)C1CCO1", "barrier": 38, "reaction_energy": -44, "error": 1}, {"product": "N=C(O)C1CCO1", "barrier": 48, "reaction_energy": -31, "error": 1}, {"product": "N=C(O)/C=C\\CO", "barrier": 68, "reaction_energy": -39, "error": 2}, {"product": "N=C1[C@H]2OC[C@@H]12.O", "barrier": 69, "reaction_energy": 27, "error": 1, "type": "loss of water"}]}


{"reactant": "CC(C)(F)CCS", "reactions_kcal_mol": [{"product": "CC(C)=CCS.F", "barrier": 58, "reaction_energy": 16, "error": 1, "type": "loss of hydrogen fluoride"}, {"product": "C=C(C)CCS.F", "barrier": 59, "reaction_energy": 17, "error": 1, "type": "loss of hydrogen fluoride"}, {"product": "C=CC(C)(C)F.S", "barrier": 71, "reaction_energy": 22, "error": 1, "type": "loss of hydrogen sulfide"}, {"product": "C=S.CC(C)(C)F", "barrier": 86, "reaction_energy": 25, "error": 1}, {"product": "CC(C)(F)CC=S.[H][H]", "barrier": 86, "reaction_energy": 34, "error": 1, "type": "loss of hydrogen"}, {"product": "C=C(C)C.FCS", "barrier": 106, "reaction_energy": 30, "error": 1}, {"product": "C=C(C)F.CCS", "barrier": 118, "reaction_energy": 26, "error": 1}]}


{"reactant": "CC(F)=C1CPC1", "reactions_kcal_mol": [{"product": "CC(F)C12CP1C2", "barrier": 63, "reaction_energy": -1, "error": 2}, {"product": "C=C=C1CPC1.F", "barrier": 72, "reaction_energy": 28, "error": 1, "type": "loss of hydrogen fluoride"}]}


{"reactant": "CCNOO.CN1C=C1N=O", "reactions_kcal_mol": [{"product": "CCN(OO)C1/C(=N\\O)N1C", "barrier": 8, "reaction_energy": -71, "error": 1, "type": "addition"}, {"product": "C/C=[NH+]\\O[O-].CN1C/C1=N\\O", "barrier": 13, "reaction_energy": -21, "error": 2}]}


{"reactant": "BC(C)(C)C1C=CC1", "reactions_kcal_mol": [{"product": "B/C=C\\CC=C(C)C", "barrier": 15, "reaction_energy": -23, "error": 1}, {"product": "BC(C)(C)/C=C/C=C", "barrier": 33, "reaction_energy": -13, "error": 1, "type": "ring opening"}, {"product": "CC(C)BC1C=CC1", "barrier": 58, "reaction_energy": -10, "error": 1}]}


{"reactant": "OC1CNCSC1", "reactions_kcal_mol": [{"product": "C=NCC(O)CS", "barrier": 56, "reaction_energy": 16, "error": 1}, {"product": "O[C-]1C[NH2+]CSC1", "barrier": 79, "reaction_energy": 77, "error": 1, "type": "hydrogen shift"}, {"product": "OCC1CNCS1", "barrier": 80, "reaction_energy": 4, "error": 1}, {"product": "C1=CNCSC1.O", "barrier": 83, "reaction_energy": 12, "error": 1, "type": "loss of water"}, {"product": "CSCNCC=O", "barrier": 91, "reaction_energy": 16, "error": 1}, {"product": "CNCSCC=O", "barrier": 100, "reaction_energy": 15, "error": 1}, {"product": "CN1CC(O)CS1", "barrier": 103, "reaction_energy": 16, "error": 2}]}


{"reactant": "C[C@@]1(Br)S[C@@H]1CF", "reactions_kcal_mol": [{"product": "CC(=S)C(Br)CF", "barrier": 45, "reaction_energy": -1, "error": 1}, {"product": "C/C(Br)=C(\\S)CF", "barrier": 52, "reaction_energy": 1, "error": 2}, {"product": "Br.C=C1SC1CF", "barrier": 52, "reaction_energy": 27, "error": 1, "type": "loss of hydrogen bromide"}, {"product": "C=C(Br)C(S)CF", "barrier": 60, "reaction_energy": 4, "error": 1}, {"product": "CC(S)(Br)/C=C/F", "barrier": 63, "reaction_energy": 5, "error": 1}, {"product": "C=C1SC1(C)Br.F", "barrier": 72, "reaction_energy": 19, "error": 1, "type": "loss of hydrogen fluoride"}]}


{"reactant": "CCC1(CCl)CSC1", "reactions_kcal_mol": [{"product": "CCC1(Cl)CCSC1", "barrier": 62, "reaction_energy": -17, "error": 1}, {"product": "C=C(CC)CSCCl", "barrier": 91, "reaction_energy": 6, "error": 2}, {"product": "CC/C(=C/Cl)CSC", "barrier": 101, "reaction_energy": 3, "error": 1}]}